Lowest calculated barriers found (electronic energies, gas phase; ±0.6 kcal/mol)

From C/N=C(/C)C1(S)C=C1

| product | barrier (kcal/mol) | reaction energy (kcal/mol) | kind |
|---|---|---|---|
| C=N[C@@]1(C)[C@H]2C[C@]21S | 40.1 | -8.4 |  |
| C=CC(=S)/C(C)=N\C | 40.8 | -37.3 |  |
| C=C(NC)C1(S)C=C1 | 65.6 | +1.3 | [1,3] hydrogen shift |